Computed reactions and their energies (electronic energies, gas phase; ±1.7 kJ/mol)

Reactant: CCC1=C2C(=O)O[C@H](C)[C@@H]12
Product: CC[C@@H]1C(=C=O)[C@H]1C(C)=O
Reaction energy: -62 kJ/mol

Reactant: CCC1=C2C(=O)O[C@H](C)[C@@H]12
Product: C/C=C1\C(=C=O)[C@H]1[C@@H](C)O
Reaction energy: 26 kJ/mol

Reactant: CCC1=C2C(=O)O[C@H](C)[C@@H]12
Product: CC1C=C(C2CC2)C(=O)O1
Reaction energy: -192 kJ/mol

Reactant: CCC1=C2C(=O)O[C@H](C)[C@@H]12
Product: C[C@H]1OC(O)=C2[C@@H]1C21CC1
Reaction energy: 122 kJ/mol